Calculated relative energies of isomers, kcal/mol (gas phase, electronic energies; best shapes found; from a machine-learned potential, ±0.6 kcal/mol)

isomer,energy
CC1=CC([SiH2]S)=NC1,0.0
CC1=CCN=C1[SiH2]S,0.5
CC#C/C(=N\C)[SiH2]S,35.4
C=C=C/C(=N\C)[SiH2]S,39.9
C=NC1([SiH2]S)C=C1C,55.5
C=[NH+]C1([SiH2][S-])C=C1C,65.5